Computed reactions, easiest found (electronic energies, gas phase; products apart)

reaction, reaction energy, barrier (eV)
FC1CC1(Cl)Cl>>C=C(Cl)C(F)Cl,-0.64 ± 0.02,2.30 ± 0.02
FC1CC1(Cl)Cl>>FCC=C(Cl)Cl,-0.48 ± 0.02,2.63 ± 0.09
FC1CC1(Cl)Cl>>CC(F)=C(Cl)Cl,-0.59 ± 0.02,2.84 ± 0.09
FC1CC1(Cl)Cl>>F/C=C/C(Cl)Cl,-0.51 ± 0.02,2.88 ± 0.02
FC1CC1(Cl)Cl>>Cl.FC1C=C1Cl,1.30 ± 0.02,3.13 ± 0.02
FC1CC1(Cl)Cl>>ClC1(Cl)C=C1.F,1.16 ± 0.02,3.34 ± 0.02
FC1CC1(Cl)Cl>>F[C@@]1(Cl)C[C@@H]1Cl,-0.12 ± 0.02,3.83 ± 0.02